Calculated reactions, lowest barriers found (gas phase, electronic energies; reactants and products apart; closed-shell steps only)

{
 "reactant": "CN1[C@@H](CO)[C@H]1O",
 "reactions_ev": [
  {
   "product": "CNC(C=O)CO",
   "barrier": 1.81,
   "reaction_energy": -0.79,
   "error": 0.02
  },
  {
   "product": "C/[N+](=C/O)[CH-]CO",
   "barrier": 2.22,
   "reaction_energy": 0.88,
   "error": 0.02,
   "type": "ring opening"
  },
  {
   "product": "C=NC(CO)CO",
   "barrier": 2.47,
   "reaction_energy": -0.48,
   "error": 0.02
  },
  {
   "product": "CN=C(CO)CO",
   "barrier": 2.58,
   "reaction_energy": -0.53,
   "error": 0.02
  },
  {
   "product": "C=C1C(O)N1C.O",
   "barrier": 3.46,
   "reaction_energy": 0.88,
   "error": 0.02,
   "type": "loss of water"
  },
  {
   "product": "C=O.CN1CC1O",
   "barrier": 3.47,
   "reaction_energy": 0.95,
   "error": 0.02,
   "type": "loss of formaldehyde"
  }
 ]
}

{
 "reactant": "N[C@H]1CN[C@@H](N)C1=S",
 "reactions_ev": [
  {
   "product": "N[C@@H]1NCC(=[NH2+])[C@@H]1[S-]",
   "barrier": 1.18,
   "reaction_energy": 0.49,
   "error": 0.03,
   "type": "[1,2] hydrogen shift"
  },
  {
   "product": "N=CC(=S)C(N)CN",
   "barrier": 2.46,
   "reaction_energy": 0.3,
   "error": 0.02
  },
  {
   "product": "N.NC1CN=CC1=S",
   "barrier": 2.5,
   "reaction_energy": 0.34,
   "error": 0.02,
   "type": "loss of ammonia"
  }
 ]
}

{
 "reactant": "BOC.SN1C=NCO1",
 "reactions_ev": [
  {
   "product": "COBN1CON(S)C1",
   "barrier": 0.5,
   "reaction_energy": -2.0,
   "error": 0.03,
   "type": "addition"
  }
 ]
}

{
 "reactant": "C=C=C1CCOC(C)=C1C",
 "reactions_ev": [
  {
   "product": "C=C=C1CCO[C@H]2C[C@@]12C",
   "barrier": 3.32,
   "reaction_energy": 0.84,
   "error": 0.09
  },
  {
   "product": "C=C=C(C=C)C(C)C(C)=O",
   "barrier": 3.38,
   "reaction_energy": 0.21,
   "error": 0.02
  }
 ]
}

{
 "reactant": "CCC/C=N/O",
 "reactions_ev": [
  {
   "product": "CCCC#N.O",
   "barrier": 2.63,
   "reaction_energy": -1.44,
   "error": 0.02,
   "type": "loss of water"
  },
  {
   "product": "C=C.C=CNO",
   "barrier": 2.81,
   "reaction_energy": 1.72,
   "error": 0.02,
   "type": "loss of ethylene"
  },
  {
   "product": "CC/C=C/NO",
   "barrier": 3.02,
   "reaction_energy": 0.58,
   "error": 0.02,
   "type": "[1,3] hydrogen shift"
  }
 ]
}

{
 "reactant": "C/C(=N\\O)Oc1ccccc1",
 "reactions_ev": [
  {
   "product": "CC(=O)N(O)c1ccccc1",
   "barrier": 2.16,
   "reaction_energy": -0.61,
   "error": 0.03,
   "type": "[1,3] shift of a group"
  },
  {
   "product": "CC(N=O)Oc1ccccc1",
   "barrier": 3.6,
   "reaction_energy": 0.79,
   "error": 0.03,
   "type": "[1,3] hydrogen shift"
  }
 ]
}

{
 "reactant": "CC(C)=CC(=O)/C(C)=C(\\O)Cl",
 "reactions_ev": [
  {
   "product": "CC(C)=C/C(O)=C(\\C)C(=O)Cl",
   "barrier": 0.03,
   "reaction_energy": -0.25,
   "error": 0.03,
   "type": "[1,5] hydrogen shift"
  },
  {
   "product": "CC(=C=O)C(=O)C=C(C)C.Cl",
   "barrier": 2.39,
   "reaction_energy": 0.64,
   "error": 0.03,
   "type": "loss of hydrogen chloride"
  }
 ]
}

{
 "reactant": "O=C[C@]12CNCS[C@@]1(O)[C@@H]2F",
 "reactions_ev": [
  {
   "product": "O=C=C1CNCS[C@@H](O)[C@@H]1F",
   "barrier": 1.64,
   "reaction_energy": -0.39,
   "error": 0.04
  },
  {
   "product": "O=C[C@]1(CNCS)C(=O)[C@@H]1F",
   "barrier": 2.26,
   "reaction_energy": 1.01,
   "error": 0.03
  }
 ]
}

{
 "reactant": "C=C1N=C(C)OCO1",
 "reactions_ev": [
  {
   "product": "C=C=NC(C)=O.C=O",
   "barrier": 1.98,
   "reaction_energy": 1.44,
   "error": 0.02,
   "type": "retro-[4+2] cycloaddition"
  },
  {
   "product": "C=C1NC(=C)OCO1",
   "barrier": 3.02,
   "reaction_energy": 0.62,
   "error": 0.03,
   "type": "[1,3] hydrogen shift"
  },
  {
   "product": "C=C1OCOC2CN12",
   "barrier": 3.54,
   "reaction_energy": 1.61,
   "error": 0.09
  }
 ]
}

{
 "reactant": "O=C(F)C1NO1",
 "reactions_ev": [
  {
   "product": "O=C(F)/C=[NH+]/[O-]",
   "barrier": 1.81,
   "reaction_energy": -0.64,
   "error": 0.09,
   "type": "ring opening"
  },
  {
   "product": "NC(=O)C(=O)F",
   "barrier": 1.82,
   "reaction_energy": -3.04,
   "error": 0.09
  },
  {
   "product": "O=C(F)/C=[NH+]\\[O-]",
   "barrier": 1.87,
   "reaction_energy": -0.39,
   "error": 0.09,
   "type": "ring opening"
  },
  {
   "product": "F.O=C=C1NO1",
   "barrier": 3.11,
   "reaction_energy": 2.44,
   "error": 0.02,
   "type": "loss of hydrogen fluoride"
  }
 ]
}

{
 "reactant": "CC(=O)N/C(CCO)=N/O",
 "reactions_ev": [
  {
   "product": "C/C(O)=N\\C(CCO)=N\\O",
   "barrier": 1.81,
   "reaction_energy": 0.28,
   "error": 0.03,
   "type": "[1,3] hydrogen shift"
  },
  {
   "product": "C=C([O-])/[NH+]=C(/CCO)NO",
   "barrier": 1.97,
   "reaction_energy": 1.92,
   "error": 0.03,
   "type": "[1,5] hydrogen shift"
  },
  {
   "product": "CC(=O)/N=C(\\CCO)NO",
   "barrier": 2.01,
   "reaction_energy": 0.22,
   "error": 0.03,
   "type": "[1,3] hydrogen shift"
  },
  {
   "product": "C.O=C=N/C(CCO)=N/O",
   "barrier": 3.71,
   "reaction_energy": 0.63,
   "error": 0.03,
   "type": "loss of methane"
  },
  {
   "product": "C=O.CC(=O)N/C(C)=N/O",
   "barrier": 4.24,
   "reaction_energy": 0.72,
   "error": 0.03,
   "type": "loss of formaldehyde"
  }
 ]
}

{
 "reactant": "CCC(O)(F)[SiH2]N",
 "reactions_ev": [
  {
   "product": "CC[C@H](O)[Si@@H](N)F",
   "barrier": 0.92,
   "reaction_energy": -2.02,
   "error": 0.02
  },
  {
   "product": "CC[C@]1(F)O[Si@@H]1N.[H][H]",
   "barrier": 2.5,
   "reaction_energy": 0.83,
   "error": 0.02,
   "type": "loss of hydrogen"
  }
 ]
}